Loss of formaldehyde, calculated barrier and reaction energy (electronic energies, gas phase; products apart; closed-shell steps only)

(barrier, reaction energy; kcal/mol)
- CN(CO)OC(N)NO → C=O.CNOC(N)NO: 50.4 ± 0.6, +22.8 ± 0.6
- NSCCC=O → C=CSN.C=O: 75.1 ± 0.4, +30.3 ± 0.4
- N=C=C=C=CCO → C=C=C=C=N.C=O: 66.1 ± 0.5, +19.5 ± 0.5
- O=CC#COCO → C=O.O=C=CC=O: 20.8 ± 0.3, -20.1 ± 0.3
- OCS/N=C\F → C=O.FCN=S: 62.4 ± 0.4, +44.9 ± 2.0
- C=C(OC)C(C)C(C)(C)OC → C=CC(C)C(C)(C)OC.C=O: 108.5 ± 0.4, +16.7 ± 0.4
- CC(C)/C(Br)=C(/N)CO → C=O.CC(C)/C(Br)=C/N: 99.0 ± 0.6, +18.8 ± 0.6